[4+2] cycloaddition: 24 computed examples (gas phase, electronic energies; relative to separate molecules; closed-shell steps only; machine-learned potential)

barrier in kJ/mol
ClCC1=CS1.N=CC(=S)Cl → ClC[C@]12NC=C(Cl)S[C@H]1S2: 1 ± 3
C1=CCC=C1.O=C1C=CC(=O)C(O)=C1 → O=C1C(O)=CC(=O)[C@@H]2[C@H]1[C@H]1C=C[C@@H]2C1: 47 ± 2
C1=CCC=C1.CC1=CC(=O)C=CC1=O → C[C@]12C(=O)C=CC(=O)[C@H]1[C@H]1C=C[C@@H]2C1: 54 ± 2
O=C1C=CC(=O)C(C(F)(F)F)=C1.c1cc[nH]c1 → O=C1C=CC(=O)[C@@]2(C(F)(F)F)[C@H]3C=C[C@H](N3)[C@@H]12: 62 ± 5
C=CC=C.O=C1C=CC(=O)C([SiH3])=C1 → O=C1C=CC(=O)[C@]2([SiH3])CC=CC[C@H]12: 67 ± 4
C=P.O=C1C=CC(=O)C(c2ccccc2)=C1 → O=C1C=CC(=O)C(C2=C[C@H]3C=C[C@@H]2CP3)=C1: 73 ± 5
C=CC(=C)C.O=C1C=CC(=O)C=C1 → CC1=CC[C@H]2C(=O)C=CC(=O)[C@H]2C1: 74 ± 2
O=C1C=CC(=O)C(Cl)=C1.c1cc[nH]c1 → O=C1C(Cl)=CC(=O)[C@@H]2[C@H]1[C@@H]1C=C[C@H]2N1: 75 ± 4
C=CC=C.N#CCC1=CC(=O)C=CC1=O → N#CCC1=CC2(C=CC1=O)CC=CCO2: 98 ± 4
O=C1C=CC(=O)C(C(F)(F)F)=C1.c1ccncc1 → O=C1C=C(C(F)(F)F)C(=O)[C@H]2[C@@H]1[C@@H]1C=C[C@H]2N=C1: 103 ± 5
CC(=O)OC1=CC(=O)C=CC1=O.Oc1ccccc1 → CC(=O)O[C@]12C(=O)C=CC(=O)[C@H]1[C@@]1(O)C=C[C@@H]2C=C1: 106 ± 3
C=CC1=CC(=O)C=CC1=O.c1c[nH]cn1 → O=C1C=CC(=O)[C@H]2C1=CC[C@@H]1NC=N[C@H]21: 111 ± 4
C=CC(=C)C.O=C1C=CC(=O)C=C1 → CC1=CCC2(C=CC(=O)C=C2)OC1: 111 ± 2
O=C1C=CC(=O)C(CO)=C1.Oc1ccccc1 → O=C1C(CO)=CC(=O)[C@H]2[C@@H]1[C@H]1C=C[C@@H]2C(O)=C1: 123 ± 3
C#CC1=CC(=O)C=CC1=O.C=P → C#CC1=C2C=CC(=O)C1PCO2: 138 ± 4
C=P.O=C1C=CC(=O)C(Oc2ccccc2)=C1 → O=C1C(Oc2ccccc2)=CC2=CC1CPO2: 142 ± 5
N#CC1=CC(=O)C=CC1=O.c1ccoc1 → O=C1C=CC(=O)[C@H]2C1=C=N[C@H]1OC=C[C@@H]21: 156 ± 4
C=P.CCC1=CC(=O)C=CC1=O → CCC1=CC2=CC(PCO2)C1=O: 163 ± 4
C=CC=C.N#CCC1=CC(=O)C=CC1=O → C=C[C@H]1C[C@]2(CC#N)C=C(C=CC2=O)O1: 231 ± 4
C1=CCC=C1.O=C1C=CC(=O)C(O)=C1 → O=C1C=C(O)C2=C[C@H]1[C@H]1C=CC[C@H]1O2: 248 ± 2
N#CC1=CC(=O)C=CC1=O.c1ccoc1 → N#CC1=CC(=O)[C@H]2C=C1O[C@H]1OC=C[C@H]12: 258 ± 4
O=C1C=CC(=O)C(O)=C1.c1ccoc1 → O=C1C(O)=CC2=C[C@H]1[C@H]1OC=C[C@H]1O2: 259 ± 3
C#N.O=C1C=CC(=O)C(CF)=C1 → O=C1C=CC2=CC1(CF)N=CO2: 266 ± 4
C#N.N#CCC1=CC(=O)C=CC1=O → N#CCC12C=C(C=CC1=O)OC=N2: 270 ± 4